Calculated reaction energies (gas phase, electronic energies; relative to separate molecules; products apart, ions in contact; ±0.8 kcal/mol)

reaction, reaction energy (kcal/mol)
O=c1[nH]c(F)ns1.PC1=NC1>>PC1=[NH+]C1.[O-]c1nc(F)ns1,21.7
O=c1[nH]c(F)ns1.PC1=NC1>>O=c1nc(F)[nH]s1.P=C1CN1,9.9
O=c1[nH]c(F)ns1.PC1=NC1>>OC1(PC2=NC2)NC(F)=NS1,4.2